Computed reactions, easiest found (gas phase, electronic energies; reactants and products apart; closed-shell steps only; from a machine-learned potential)

Reactions of COc1ccc(CC(=O)N=[N+]=[N-])cc1
→ COc1ccc(Cc2nnno2)cc1: barrier 76 ± 4 kJ/mol   ΔE = 54 ± 4 kJ/mol
→ COc1ccc(CN=C=O)cc1.N#N: barrier 113 ± 4 kJ/mol   ΔE = -220 ± 4 kJ/mol
→ COc1ccc(C=C=O)cc1.[N-]=[N+]=N: barrier 245 ± 4 kJ/mol   ΔE = 137 ± 4 kJ/mol

---

Reactions of C=CO.CC(=O)N=[N+]=[N-]
→ CC(=O)N1N=NCC1O: barrier 92 ± 3 kJ/mol   ΔE = -134 ± 3 kJ/mol
→ CC(=O)N/N=N\CC=O: barrier 98 ± 3 kJ/mol   ΔE = -53 ± 3 kJ/mol
→ CC(=O)N1CC(O)N=N1: barrier 112 ± 3 kJ/mol   ΔE = -117 ± 3 kJ/mol
→ CC1=N[N+](=[N-])C(O)CO1: barrier 213 ± 3 kJ/mol   ΔE = 54 ± 3 kJ/mol

---

Reactions of CC(=O)N=[N+]=[N-].[CH3][Mg][Cl]
→ C[N](C#[O+])[Mg-]([CH3])[Cl].N#N: barrier 114 ± 3 kJ/mol   ΔE = -278 ± 3 kJ/mol

---

Reactions of FC(F)(F)C1C=CC=C1
→ FC(F)(F)C1=CC=CC1: barrier 127 ± 3 kJ/mol   ΔE = -5 ± 3 kJ/mol
→ F.FC(F)=C1C=CC=C1: barrier 286 ± 3 kJ/mol   ΔE = 98 ± 3 kJ/mol
→ F[C@@H]1C=C[C@H]2[C@@H]1C2(F)F: barrier 434 ± 3 kJ/mol   ΔE = 128 ± 3 kJ/mol

---

Reactions of COCC1(N)CCOCO1
→ COCC(=N)CCOCO: barrier 192 ± 3 kJ/mol   ΔE = 38 ± 3 kJ/mol
→ COCC(N)CCOC=O: barrier 255 ± 3 kJ/mol   ΔE = -34 ± 3 kJ/mol
→ COCC1=CCOCO1.N: barrier 306 ± 3 kJ/mol   ΔE = 75 ± 3 kJ/mol
→ C=CC(N)(COC)OCO: barrier 344 ± 3 kJ/mol   ΔE = 43 ± 3 kJ/mol
→ COC.N=C1CCOCO1: barrier 365 ± 9 kJ/mol   ΔE = 69 ± 3 kJ/mol
→ CCOCOC(=N)COC: barrier 422 ± 3 kJ/mol   ΔE = 26 ± 3 kJ/mol

---

Reactions of c1coc(-c2cnn[nH]2)c1
→ c1coc(-c2cn[nH]n2)c1: barrier 207 ± 3 kJ/mol   ΔE = -16 ± 3 kJ/mol
→ C1=CO/C(=C2\C=NN=N2)C1: barrier 263 ± 3 kJ/mol   ΔE = 126 ± 3 kJ/mol
→ O/C=C\C=C=C1C=NN=N1: barrier 343 ± 3 kJ/mol   ΔE = 245 ± 3 kJ/mol

---

Reactions of CCC1=C(Br)ON1.CCC1N[SiH2]1
→ CCC1=C(Br)ON1[SiH2]C(N)CC: barrier 93 ± 4 kJ/mol   ΔE = -173 ± 4 kJ/mol
→ CC[C-]1[NH+]2OC1(Br)C(CC)N[SiH2]2: barrier 140 ± 4 kJ/mol   ΔE = -82 ± 4 kJ/mol

---

Reactions of CCN1CN1C(C)CN
→ C/C=N/CNC(C)CN: barrier 223 ± 3 kJ/mol   ΔE = -117 ± 3 kJ/mol
→ CC[NH+]1CN1[C-](C)CN: barrier 296 ± 3 kJ/mol   ΔE = 279 ± 3 kJ/mol
→ CCNC/N=C(/C)CN: barrier 302 ± 3 kJ/mol   ΔE = -110 ± 3 kJ/mol
→ C=C(C)N1CN1CC.N: barrier 320 ± 3 kJ/mol   ΔE = 55 ± 3 kJ/mol

---

Reactions of CCC(C)C#CC(=S)OC
→ C=C.CC=C=CC(=S)OC: barrier 242 ± 3 kJ/mol   ΔE = 99 ± 3 kJ/mol
→ C=O.CCC(C)C=C=C=S: barrier 258 ± 3 kJ/mol   ΔE = 103 ± 3 kJ/mol
→ COC(S)=C=C1[C@@H](C)[C@@H]1C: barrier 304 ± 3 kJ/mol   ΔE = 130 ± 3 kJ/mol
→ CCC1CC1=C=C(S)OC: barrier 308 ± 3 kJ/mol   ΔE = 138 ± 3 kJ/mol
→ CC[C@@H]1C[C@H]1C1=C(OC)S1: barrier 359 ± 3 kJ/mol   ΔE = 156 ± 3 kJ/mol

---

Reactions of COC/C(C)=C\O
→ C=C(C)C=O.CO: barrier 145 ± 1 kJ/mol   ΔE = 28 ± 1 kJ/mol
→ C=C(C)CO.C=O: barrier 232 ± 1 kJ/mol   ΔE = 64 ± 1 kJ/mol
→ COCC(C)C=O: barrier 280 ± 1 kJ/mol   ΔE = -19 ± 1 kJ/mol
→ CC1(CO)COC1: barrier 445 ± 1 kJ/mol   ΔE = 26 ± 1 kJ/mol

---

Reactions of C1=CSNC1.CN1CC2=C(C1)OO2
→ CN1C=C2OO[C@@]2([C@@H]2CNSC2)C1: barrier 136 ± 4 kJ/mol   ΔE = -159 ± 4 kJ/mol

---

Reactions of COCC(=O)N=[N+]=[N-].[SiH4]
→ COC/C(=N/[NH+]=[N-])O[SiH3]: barrier 171 ± 3 kJ/mol   ΔE = -1 ± 3 kJ/mol
→ COC/C(O)=N\[SiH3].N#N: barrier 214 ± 3 kJ/mol   ΔE = -356 ± 3 kJ/mol
→ COC/C([O-])=N/[N+](=N)[SiH3]: barrier 218 ± 3 kJ/mol   ΔE = -38 ± 3 kJ/mol
→ COCC(=O)N[SiH3].N#N: barrier 282 ± 3 kJ/mol   ΔE = -419 ± 3 kJ/mol
→ C.[N-]=[N+]=NC(=O)CO[SiH3]: barrier 285 ± 3 kJ/mol   ΔE = -171 ± 3 kJ/mol